Calculated barriers (gas phase, no zero-point energy; relative to separate molecules; closed-shell steps only; from a machine-learned potential)

reaction, barrier (eV)
O[C@@H]1C[C@@]1(F)Br>>C=C(F)C(O)Br,1.62 ± 0.02
O[C@@H]1C[C@@]1(F)Br>>F.OC1C=C1Br,3.18 ± 0.02
O[C@@H]1C[C@@]1(F)Br>>O[C@@]1(F)C[C@@H]1Br,3.77 ± 0.02
CC(N)(CCl)ON>>CC(N)(Cl)CON,1.95 ± 0.02
CC(N)(CCl)ON>>CC(=N)CCl.NO,2.42 ± 0.02
CC(N)(CCl)ON>>C=C(CCl)ON.N,3.12 ± 0.02
CC(N)(CCl)ON>>C.N=C(CCl)ON,3.97 ± 0.09
C=C1[C@@H](SC)OC[C@@H]1C>>C=S.CC1=COCC1C,1.76 ± 0.03
C=C1[C@@H](SC)OC[C@@H]1C>>C=C(C)C(=C)C(O)SC,3.52 ± 0.03
C=C1[C@@H](SC)OC[C@@H]1C>>C=C(C(=O)SC)C(C)C,3.82 ± 0.09
C=C(S)C1=NC1=O.COC#CNO>>C=C(S)C1(C(=C=[NH+]O)OC)N=C1[O-],0.06 ± 0.04
C=C(S)C1=NC1=O.COC#CNO>>C=C(S)C1=NC1(O)C(=C=[NH+][O-])OC,0.44 ± 0.04
C=C(S)C1=NC1=O.COC#CNO>>C=C(SC([C]OC)NO)C1=NC1=O,1.13 ± 0.10
C=C1PC1O.CCC(=N)P>>CCC(N)(P)CC(=P)C=O,0.38 ± 0.03
C=C1PC1O.CCC(=N)P>>CC[C@@](N)(P)CC1=P[C@@H]1O,0.72 ± 0.03
C=C1PC1O.CCC(=N)P>>CCC(=P)N[C@@]1(C)P[C@@H]1O,1.02 ± 0.03
C#C/C(S)=C(/O)Br>>Br.C#CC(S)=C=O,2.14 ± 0.02
C#C/C(S)=C(/O)Br>>C=C1S/C1=C(\O)Br,2.59 ± 0.09
CC/N=C/CN.NC1C=C1Br>>C/C=N/[C@@H](CN)[C@]1(Br)C[C@H]1N,0.88 ± 0.03
C=C1CC=C(CC)C1=C>>CCC1=CCC2=C1CC2,2.45 ± 0.02
C=C1CC=C(CC)C1=C>>C=C1C=CC(CC)=C1C,3.48 ± 0.02
C=C1CC=C(CC)C1=C>>C=C1CCC2(CC2)C1=C,3.48 ± 0.09
COC12[BH2-][NH+]1C(P)C=NO2>>COC(=O)BNC(P)C=N,1.84 ± 0.09
COC12[BH2-][NH+]1C(P)C=NO2>>COC1=[NH+][BH2-]1.O=N/C=C\P,2.56 ± 0.03
COC12[BH2-][NH+]1C(P)C=NO2>>COC1=[BH-][NH+]1C(P)CN=O,2.95 ± 0.03
CSSC(=N)O.F[C@@]12C[C@@H]1C2=S>>CSSC(=O)N[C@]1(S)[C@H]2C[C@]21F,0.56 ± 0.04
CNOC(C)(C)ON>>C=C(C)ON.CNO,2.62 ± 0.02
CNOC(C)(C)ON>>C[NH+]([O-])C(C)(C)ON,2.81 ± 0.09
CCC1C=C(C)O1>>CC/C=C/C(C)=O,1.11 ± 0.01
CCC1C=C(C)O1>>C#CC.CCC=O,3.18 ± 0.01